Reactions found by calculation (gas phase, no zero-point energy; products apart; from a machine-learned potential, ±0.7 kcal/mol)

reactant: CC[SiH2]N[C:1](CC)([OH:2])[F:3]
product: CC[SiH2]N[C:1](CC)=[O:2].[FH:3]
bonds: broken C1-F3, O2-H4; formed F3-H4
barrier: 23.1 kcal/mol
reaction energy: -4.2 kcal/mol

reactant: CC[SiH2:1][NH:2][C:3](O)(CC)[F:4]
product: CC[C:3](O)=[NH:2].CC[SiH2:1][F:4]
bonds: broken Si1-N2, C3-F4; formed Si1-F4
barrier: 24.6 kcal/mol
reaction energy: -10.4 kcal/mol

reactant: CC[SiH2][NH:1][C:2](O)(CC)[F:3]
product: CC[SiH2]/[N:1]=[C:2](\O)CC.[FH:3]
bonds: broken N1-H4, C2-F3; formed F3-H4
barrier: 38.8 kcal/mol
reaction energy: 11.9 kcal/mol

reactant: CC[SiH2:1][NH:2][C:3](F)(CC)[OH:4]
product: CC[C:3](F)=[NH:2].CC[SiH2:1][OH:4]
bonds: broken Si1-N2, C3-O4; formed Si1-O4
barrier: 40.2 kcal/mol
reaction energy: 5.7 kcal/mol

reactant: CC[SiH2][NH:1][C:2](F)(CC)[OH:3]
product: CC[C:2](F)=[O:3].CC[SiH2][NH2:1]
bonds: broken N1-C2, O3-H4; formed N1-H4
barrier: 41.8 kcal/mol
reaction energy: 5.3 kcal/mol

reactant: CC[SiH2][NH:1][C:2](F)(CC)[OH:3]
product: CC[SiH2]/[N:1]=[C:2](\F)CC.[OH2:3]
bonds: broken N1-H4, C2-O3; formed O3-H4
barrier: 58.3 kcal/mol
reaction energy: 15.4 kcal/mol

reactant: CC(C)(C[CH:1]([NH2:2])[Cl:3])OC#CN
product: CC(C)(C[CH:1]=[NH:2])OC#CN.[ClH:3]
bonds: broken C1-Cl3, N2-H4; formed Cl3-H4
barrier: 18.7 kcal/mol
reaction energy: 16.7 kcal/mol

reactant: CC(C)(OC#CN)[CH2:1][CH:2](N)[Cl:3]
product: CC(C)(OC#CN)/[CH:1]=[CH:2]\N.[ClH:3]
bonds: broken C1-H4, C2-Cl3; formed Cl3-H4
barrier: 26.9 kcal/mol
reaction energy: 16.7 kcal/mol

reactant: C[C:1](C)([CH2:2]C(N)Cl)[O:3]C#[C:4]N
product: C[C:1](C)=[CH:2]C(N)Cl.N[CH:4]=C=[O:3]
bonds: broken C1-O3, C2-H5; formed C4-H5
barrier: 33.0 kcal/mol
reaction energy: -10.3 kcal/mol

reactant: C[C:2](CC(N)Cl)([CH3:1])[O:3]C#[C:4]N
product: C[C:2](CC(N)Cl)=[CH2:1].N[CH:4]=C=[O:3]
bonds: broken C1-H5, C2-O3; formed C4-H5
barrier: 33.3 kcal/mol
reaction energy: -10.1 kcal/mol

reactant: C[C:1](C)(OC#CN)[CH2:2][CH:3](N)[Cl:4]
product: C[C:1](C)(OC#CN)[CH:3](N)[CH2:2][Cl:4]
bonds: broken C1-C2, C3-Cl4; formed C1-C3, C2-Cl4
barrier: 67.8 kcal/mol
reaction energy: 3.0 kcal/mol

reactant: CC(C)(CC(N)Cl)OC#[C:1][NH2:2]
product: CC(C)(CC(N)Cl)O[C][CH:1]=[NH:2]
bonds: broken N2-H3; formed C1-H3
barrier: 75.6 kcal/mol
reaction energy: 17.3 kcal/mol